Computed reactions, easiest found (electronic energies, gas phase; reactants and products apart; closed-shell steps only)

Start: O=C=NC1(C=O)CN1

| product | reaction energy (kcal/mol) | barrier (kcal/mol) |
|---|---|---|
| O=C1N=C2CNC2O1 | 11 ± 1 | 27 ± 1 |
| C=[NH+]/C(=C/[O-])N=C=O | 5 ± 1 | 30 ± 1 |
| C=[NH+]/C(=C\[O-])N=C=O | 4 ± 1 | 43 ± 2 |
| O=CC1=NC(=O)NC1 | -26 ± 1 | 43 ± 1 |
| C=N/C(=C\O)N=C=O | -7 ± 1 | 51 ± 1 |
| N#CO.O=CC1=NC1 | 55 ± 1 | 56 ± 1 |
| N=C/C(C=O)=N\C=O | 6 ± 1 | 66 ± 1 |
| N=C=O.O=CC1=NC1 | 30 ± 1 | 74 ± 1 |

Start: COCOC1C=COC1

| product | reaction energy (kcal/mol) | barrier (kcal/mol) |
|---|---|---|
| C1=CCOC1.COC=O | -8 ± 1 | 44 ± 1 |
| COCO[C@@H]1C[C@@H]1C=O | 7 ± 1 | 62 ± 1 |
| COCO/C(C)=C/C=O | -10 ± 1 | 63 ± 1 |
| COC.O=C1C=COC1 | -1 ± 1 | 77 ± 1 |
| C[C@@H]1[C@@H]2OCO[C@H]1CO2 | -25 ± 1 | 87 ± 1 |

Start: CC[C@@H]1C(N)[C@H]1CC

| product | reaction energy (kcal/mol) | barrier (kcal/mol) |
|---|---|---|
| CCCC(C=N)CC | -10 ± 1 | 60 ± 2 |
| CC/C=C(\CC)CN | -5 ± 1 | 71 ± 1 |
| CCC/C(=C/N)CC | -9 ± 1 | 73 ± 1 |
| CC[C-]1[C@@H]([NH3+])[C@H]1CC | 71 ± 1 | 75 ± 1 |

Start: FC(=S)OC1=CCNCO1

| product | reaction energy (kcal/mol) | barrier (kcal/mol) |
|---|---|---|
| C=CC(=O)OC(F)=S.C=N | 16 ± 1 | 24 ± 1 |
| C=NCCC(=O)OC(F)=S | -6 ± 1 | 40 ± 1 |
| O=C1OCNCC1C(F)=S | -19 ± 1 | 41 ± 1 |

Start: C=CCC(C)=N.O=C1CN=C1Br

| product | reaction energy (kcal/mol) | barrier (kcal/mol) |
|---|---|---|
| CC(=N)/C=C\CC1(O)CN=C1Br | -16 ± 1 | 27 ± 1 |
| CC(=N)C[C@@H](C)[C@@]1(Br)N=CC1=O | -28 ± 1 | 36 ± 1 |
| CC(=N)CC(C)OC1=CN=C1Br | 23 ± 1 | 58 ± 1 |
| CC(=N)CCCOC1=CN=C1Br | 26 ± 1 | 63 ± 1 |
| CC(=N)CC1COC2=C(Br)N1C2 | 57 ± 1 | 70 ± 1 |

Start: B/C(Cl)=C1/CN1.CC(C)(Cl)N=N

| product | reaction energy (kcal/mol) | barrier (kcal/mol) |
|---|---|---|
| CC(C)(Cl)N[NH+]1[BH2-]C1(Cl)C1=NC1 | -22 ± 1 | 19 ± 1 |
| B/C(Cl)=C(/CN)CC(C)(Cl)N=N | -41 ± 1 | 76 ± 1 |